[1,3] hydrogen shift, calculated (electronic energies, gas phase; closed-shell steps only)

(reaction energy, barrier; kcal/mol)
- CCNC(=N)CP → CC/N=C(/N)CP: 2 ± 1, 46 ± 1
- CC(S)C(=C=S)COC=O → C[C@H]([S-])[C@H](C#[S+])COC=O: 42 ± 2, 48 ± 1
- CC(=S)CC1=NC1F → C/C(S)=C\C1=NC1F: -3 ± 1, 51 ± 1
- CC[C@]1(CC=O)C(=S)[C@H]1C → CC[C@]1(/C=C/O)C(=S)[C@H]1C: 7 ± 1, 68 ± 1
- CCO/C(O)=C1/C=CCS1 → CCOC(=O)C1C=CCS1: -22 ± 1, 49 ± 1
- N#C/C=C1\CNC(F)ON1 → N#CCC1=NOC(F)NC1: -8 ± 1, 56 ± 1
- NNC(N)=C=C/N=C\F → N/N=C(N)/C=C/N=C\F: -35 ± 1, 36 ± 1
- C/[O+]=C/CC#N → C[OH+]/C=C/C#N: 18 ± 1, 70 ± 1
- CC(O)CC(N)=O → CC(O)/C=C(\N)O: 25 ± 1, 66 ± 1
- C=C(O)/C(C)=C(\Cl)CC → CC/C(Cl)=C(\C)C(C)=O: -11 ± 1, 56 ± 1
- C=C(O)SC(=C)NSC → C=C(NSC)SC(C)=O: -17 ± 1, 55 ± 1
- C[C@H](C(N)(N)S)[C@@](C)(N)F → C[C@@H]([C@@](C)(N)F)[C@@](N)([NH3+])[S-]: 13 ± 1, 27 ± 1
- C=C(N)C(C)(O)C(C)C → [CH-]=C([NH3+])C(C)(O)C(C)C: 65 ± 1, 73 ± 1
- C=C(O)C(N)CO → CC(=O)C(N)CO: -11 ± 1, 60 ± 1
- ONCCC(=S)S → ONCC=C(S)S: 9 ± 1, 62 ± 1
- C=C=CNC(=N)O → C=C=CNC(N)=O: -15 ± 1, 33 ± 1
- C=C(O)C(=O)C1(C)CP1 → CC(=O)C(=O)C1(C)CP1: -5 ± 1, 66 ± 1
- C[SiH2]C1=C(C)N1 → C/[SiH]=C1\[NH2+][C-]1C: 33 ± 1, 49 ± 1
- C=C(C)C(F)(CO)C(C)=O → C=C(C)C(F)(CO)C(=C)O: 13 ± 1, 72 ± 1
- C=C=C=C(C)/N=N/C → C=C=CC(=C)/N=N/C: -5 ± 1, 73 ± 1
- CC(C)(C)OC(=[NH2+])CB(O)O → CC(C)(C)[OH+]/C(N)=C/B(O)O: 40 ± 1, 72 ± 1
- NNC(N)=C=C/N=C\F → [NH-]C(=C=C/N=C\F)[NH2+]N: 32 ± 1, 50 ± 1
- C=C(N)C(C)(O)C(C)C → CC(=N)C(C)(O)C(C)C: -4 ± 1, 62 ± 1
- C/N=C(/N)C(C)(F)CO → CNC(=N)C(C)(F)CO: -4 ± 1, 44 ± 1
- C=C=C(Cl)NCC=O → C=C/C(Cl)=N/CC=O: -25 ± 1, 49 ± 1